Loss of acetylene: 4 computed examples (gas phase, no zero-point energy; products apart; closed-shell steps only; from a machine-learned potential, ±0.7 kcal/mol)

reaction energy in kcal/mol
C=CN(C=N)C(=C)C → C#C.CC(C)=NC=N: +35.1
C=CO[C@@]1(C)CCN[C@]1(C)Cl → C#C.C[C@]1(O)CCN[C@]1(C)Cl: +31.3
C=CO/C(F)=C1/O[C@@H](C)[Si@@H]1S → C#C.C[C@@H]1O[C@H](C(=O)F)[Si@H]1S: +7.1
C=CC1(C(=C)CS)[BH2-][S+]1C → C#C.C/C(CS)=C1/[BH2-][S+]1C: +39.1